Calculated reactions, lowest barriers found (electronic energies, gas phase; relative to separate molecules; machine-learned potential)

Start: C#CC(=O)CN.S=C=NC1CN1
- C#C/C(=C/N)OC(=S)NC1CN1: barrier 164 ± 4 kJ/mol, ΔE = -54 ± 4 kJ/mol  (addition)
- C=C(C(=O)CN)N1CC1N=C=S: barrier 316 ± 9 kJ/mol, ΔE = -167 ± 4 kJ/mol  (addition)

Start: OC1=NCC2CN1CO2
- O=C=NCC1CNCO1: barrier 158 ± 3 kJ/mol, ΔE = -14 ± 3 kJ/mol
- OCN1CC=CN=C1O: barrier 290 ± 3 kJ/mol, ΔE = -22 ± 3 kJ/mol
- COC1C=NC(O)=NC1: barrier 318 ± 9 kJ/mol, ΔE = 40 ± 3 kJ/mol
- C=COC/N=C(/O)N=C: barrier 318 ± 3 kJ/mol, ΔE = 115 ± 3 kJ/mol
- OCN1C=CCN=C1O: barrier 351 ± 3 kJ/mol, ΔE = -20 ± 3 kJ/mol
- O/C=N/CC1CN=CO1: barrier 368 ± 3 kJ/mol, ΔE = -1 ± 3 kJ/mol
- CC12CN(CO1)C(O)=N2: barrier 471 ± 3 kJ/mol, ΔE = 21 ± 3 kJ/mol